Loss of ketene, calculated (gas phase, electronic energies; products apart; closed-shell steps only)

(reaction energy, barrier; kcal/mol)
- C#COC1NOBC(O)=C1Cl → C=C=O.OC1=C(Cl)C=NOB1: -35.4 ± 0.8, 9.9 ± 0.8
- CC(=O)C(O)C(=O)CN → C=C=O.NC/C(O)=C\O: +41.4 ± 0.6, 56.1 ± 0.6
- CC(=O)CCC(=O)C(O)C(C)=O → C=C=O.CC(=O)CC/C(O)=C/O: +39.4 ± 0.5, 67.4 ± 0.6
- CC(=O)C(O)C(C)=O → C/C(O)=C\O.C=C=O: +44.4 ± 0.3, 55.1 ± 0.3
- CC(=O)C(O)S(C)=O → C=C=O.C[S+](O)[CH-]O: +61.5 ± 0.6, 66.2 ± 0.6
- CC(=O)CC(=O)C(O)C1CC1 → C=C=O.CC(=O)C(O)C1CC1: +26.7 ± 0.4, 94.9 ± 0.4
- CC(=O)CC(=O)C(N)O → C=C(O)C(N)O.C=C=O: +40.1 ± 0.6, 58.1 ± 0.6
- C=C(O)P(C)N → C=C=O.CPN: +21.4 ± 0.4, 81.7 ± 0.4
- C=C(O)S/C(C)=C(\C)CO → C/C(S)=C(/C)CO.C=C=O: +14.8 ± 0.7, 48.4 ± 0.7
- C=CC(O)C(C)=O → C/C=C/O.C=C=O: +26.3 ± 0.3, 66.5 ± 2.0